Lowest calculated barriers found (electronic energies, gas phase; relative to separate molecules; machine-learned potential, ±1.7 kJ/mol)

reaction, barrier, reaction energy (kJ/mol)
C=CC=C.O/C=C\CCO>>OCC[C@H]1CC=CC[C@H]1O  127  -162
C=CC=C.O/C=C\CCO>>C=C[C@H](C)[C@@H](C=O)CCO  132  -100
C=CC=C.O/C=C\CCO>>C/C=C\CC(C=O)CCO  210  -113